Loss of methanol, calculated (gas phase, no zero-point energy; relative to the pair in contact; products in contact; closed-shell steps only; from a machine-learned potential)

barrier, reaction energy in kcal/mol
C[O-].NCOc1ccccc1 → C=N.CO.[O-]c1ccccc1: 2.8 ± 0.8, -14.3 ± 0.8
COCCN.[Br-] → CC=N.CO.[Br-]: 75.8 ± 0.4, -1.2 ± 0.4
CS(=O)CN.C[O-] → C=N.CO.CS[O-]: 7.9 ± 0.5, -1.4 ± 0.5
C[O-].NCOc1ccccc1 → CO.N=C[O-].c1ccccc1: 67.9 ± 0.9, -29.0 ± 0.8